Ring closure (ring of 4): 10 computed examples (gas phase, electronic energies; closed-shell steps only; ±0.6 kcal/mol)

reaction energy, barrier in kcal/mol
C#CCC(C)(N)[O-] → [CH-]=C1CC(C)(N)O1: 20.1, 21.5
CC(N=O)=C1NCN1 → CC1=NOC12NCN2: 1.6, 23.4
CC/C(C)=C(/CO)C(C)=C=O → CCC1(C)C(=O)C(C)=C1CO: -7.4, 27.9
C=N/C(C)=C/NC(C)C → CC1=NCC1NC(C)C: 3.5, 30.4
C=CC(=C=O)C1(OC)CC1 → COC1(C2=CCC2=O)CC1: 2.9, 31.8
C=N/C(C)=N/C(C)(N)Cl → CC1=NCN1C(C)(N)Cl: 2.4, 32.9
C=CC1=CCSNS1 → C1=C2SNSCC2C1: 9.8, 45.8
C=C(S)C(=N)C(C)(C)C → CC(C)(C)C1=C(S)CN1: 13.4, 49.7
C=C(CC)C(=O)SC(F)(Cl)Br → CCC1=C(SC(F)(Cl)Br)OC1: 29.8, 56.4
C=C(O)C1=C(N)CN1 → NC12CNC1=C(O)C2: 38.2, 63.6